Calculated start, saddle point and product (gas phase, no zero-point energy; ±0.6 kcal/mol)

C/C=C1\SCC[SiH2]S1 → CC1[SiH2]CCSC1=S ([1,3] shift of a group)

Start (Å)
C -2.88 -0.82 -0.63
C -1.48 -1.10 -1.06
C -0.37 -1.01 -0.31
S -0.43 -0.60 1.41
C 0.52 0.95 1.44
C 1.99 0.81 1.07
Si 2.24 0.29 -0.70
S 1.18 -1.52 -1.03
H -3.36 -0.13 -1.33
H -3.47 -1.74 -0.63
H -2.91 -0.39 0.37
H -1.35 -1.43 -2.09
H 0.01 1.67 0.80
H 0.40 1.29 2.47
H 2.48 1.78 1.22
H 2.48 0.09 1.73
H 1.74 1.36 -1.59
H 3.66 0.00 -1.01

Saddle point (Å), 43.5 kcal/mol above the start
C -1.96 0.02 -1.01
C -0.76 -0.86 -1.10
C -0.10 -1.47 -0.05
S -0.60 -1.14 1.65
C 0.17 0.51 1.77
C 1.52 0.55 1.07
Si 1.26 0.11 -0.73
S 1.34 -2.39 -0.30
H -1.74 1.01 -1.42
H -2.78 -0.41 -1.59
H -2.29 0.13 0.02
H -0.45 -1.19 -2.09
H -0.51 1.25 1.34
H 0.25 0.71 2.84
H 1.92 1.57 1.12
H 2.23 -0.13 1.54
H 0.55 1.31 -1.27
H 2.39 -0.10 -1.65

Product (Å), 9.5 kcal/mol from the start
C -1.61 -0.18 -1.11
C -0.17 -0.72 -1.03
C -0.05 -1.78 0.03
S -0.12 -1.36 1.71
C 0.03 0.45 1.80
C 1.26 0.98 1.06
Si 1.11 0.66 -0.79
S 0.10 -3.37 -0.34
H -1.70 0.53 -1.92
H -2.30 -1.01 -1.30
H -1.93 0.31 -0.19
H 0.06 -1.21 -1.97
H -0.89 0.92 1.46
H 0.10 0.63 2.87
H 1.36 2.05 1.25
H 2.15 0.49 1.45
H 0.62 1.86 -1.50
H 2.41 0.26 -1.36

Changing bonds at start, saddle and product (Å; atoms numbered as listed): Si7-S8 2.13, 2.54, 4.18; C2-Si7 4.00, 2.27, 1.89